Calculated reactions, lowest barriers found (gas phase, no zero-point energy; reactants and products apart; closed-shell steps only; from a machine-learned potential)

Start: C[C@@H]1[C@]2(Br)CON[C@]12C
→ C/C=C1\CONC1(C)Br: Ea = 141 ± 3 kJ/mol; ΔE = -45 ± 3 kJ/mol
→ C/C=C(/Br)C(C)=N.C=O: Ea = 184 ± 3 kJ/mol; ΔE = -69 ± 3 kJ/mol
→ C[C@@H]1[C@](Br)(C=O)[C@]1(C)N: Ea = 241 ± 9 kJ/mol; ΔE = -144 ± 3 kJ/mol
→ C/C=C(/Br)CO.CC#N: Ea = 262 ± 9 kJ/mol; ΔE = -129 ± 3 kJ/mol
→ C=C1NOC[C@@H](Br)[C@H]1C: Ea = 307 ± 3 kJ/mol; ΔE = -42 ± 3 kJ/mol

* * *

Start: O=CC(=S)CCl.SC1=NCC1
→ OC(C(=S)CCl)N1CCC1=S: Ea = -1 ± 3 kJ/mol; ΔE = -133 ± 3 kJ/mol
→ O=CC(S)(CCl)N1CCC1=S: Ea = 3 ± 3 kJ/mol; ΔE = -141 ± 3 kJ/mol
→ O=CC(CCl)SN1CC=C1S: Ea = 110 ± 3 kJ/mol; ΔE = -18 ± 3 kJ/mol
→ O=C[C@@H](CCl)S[C@]1(S)CC=N1: Ea = 110 ± 4 kJ/mol; ΔE = -68 ± 3 kJ/mol
→ O=CC(S)(CCl)SC1=NCC1: Ea = 123 ± 3 kJ/mol; ΔE = -91 ± 3 kJ/mol

* * *

Start: CCC(=O)C(=C=CF)OC
→ CC/C(O)=C(/C#CF)OC: Ea = 221 ± 3 kJ/mol; ΔE = 104 ± 3 kJ/mol
→ C=O.CCC(=O)C#CCF: Ea = 228 ± 3 kJ/mol; ΔE = 58 ± 3 kJ/mol

* * *

Start: C=C=C1O[C@@H]2[C@H]1N(C)C2(C)C
→ C=CC1=CC(C(C)(C)N=C)O1: Ea = 159 ± 3 kJ/mol; ΔE = -100 ± 3 kJ/mol
→ C#C[C-]1OC2C1[NH+](C)C2(C)C: Ea = 239 ± 3 kJ/mol; ΔE = 221 ± 3 kJ/mol

* * *

Start: C/C(ON)=C1\CC[SiH2]C1C
→ C=C=C1CC[SiH2]C1C.NO: Ea = 343 ± 3 kJ/mol; ΔE = 122 ± 3 kJ/mol

* * *

Start: C/N=C(\O)N=C(O)O
→ CN/C(O)=N\C(=O)O: Ea = 2 ± 2 kJ/mol; ΔE = -36 ± 2 kJ/mol

* * *

Start: C=C1NC=CC1(O)CCl
→ C[C@@]12NC=C[C@]1(CCl)O2: Ea = 199 ± 3 kJ/mol; ΔE = 32 ± 3 kJ/mol
→ C=C1N=CC=C1CCl.O: Ea = 266 ± 3 kJ/mol; ΔE = 18 ± 3 kJ/mol

* * *

Start: C#C/C(ON)=C(/O)F
→ C#CC(=O)C(=O)F.N: Ea = 76 ± 9 kJ/mol; ΔE = -187 ± 2 kJ/mol
→ C#CC(ON)C(=O)F: Ea = 124 ± 2 kJ/mol; ΔE = -71 ± 2 kJ/mol
→ C=C=C=C(O)F.N=O: Ea = 235 ± 3 kJ/mol; ΔE = 143 ± 2 kJ/mol

* * *

Start: O[C@H]1[C@H](F)CN[C@@H]1F
→ F.O[C@@H]1C=NC[C@H]1F: Ea = 185 ± 2 kJ/mol; ΔE = 56 ± 2 kJ/mol
→ F.OC1=CNCC1F: Ea = 191 ± 2 kJ/mol; ΔE = 70 ± 2 kJ/mol
→ F.O[C@H]1C=CN[C@@H]1F: Ea = 275 ± 2 kJ/mol; ΔE = 41 ± 2 kJ/mol
→ FC1=CC(F)NC1.O: Ea = 329 ± 2 kJ/mol; ΔE = 60 ± 2 kJ/mol
→ FC1=CC(F)CN1.O: Ea = 368 ± 2 kJ/mol; ΔE = 54 ± 2 kJ/mol
→ O=CC(F)NCCF: Ea = 390 ± 2 kJ/mol; ΔE = 54 ± 2 kJ/mol

* * *

Start: O[C@@H]1CN2[C@H](NC2(F)F)O1
→ NC(F)(F)N(C=O)CC=O: Ea = 118 ± 3 kJ/mol; ΔE = -79 ± 3 kJ/mol
→ N=COC(O)CN=C(F)F: Ea = 200 ± 3 kJ/mol; ΔE = 32 ± 3 kJ/mol
→ O=CCN1C(O)NC1(F)F: Ea = 211 ± 3 kJ/mol; ΔE = 22 ± 3 kJ/mol

* * *

Start: C/N=C(\Cl)[C@@H]1CO[C@H]1C
→ C=C/C(Cl)=N/C.CC=O: Ea = 211 ± 3 kJ/mol; ΔE = 20 ± 3 kJ/mol
→ C/C=C/C(Cl)=N/C.C=O: Ea = 252 ± 3 kJ/mol; ΔE = 42 ± 3 kJ/mol
→ C=CC(CO)/C(Cl)=N/C: Ea = 266 ± 3 kJ/mol; ΔE = -17 ± 3 kJ/mol
→ CN/C(Cl)=C1/COC1C: Ea = 300 ± 3 kJ/mol; ΔE = 53 ± 3 kJ/mol
→ C/C=C(CO)\C(Cl)=N\C: Ea = 329 ± 3 kJ/mol; ΔE = -22 ± 3 kJ/mol

* * *

Start: CCO[C@@]1(C#CBr)N[C@H]1C
→ CC1NC1=C=CBr.CC=O: Ea = 222 ± 3 kJ/mol; ΔE = 46 ± 3 kJ/mol
→ CCOC1=C=C(Br)NC1C: Ea = 238 ± 3 kJ/mol; ΔE = -55 ± 3 kJ/mol
→ C=C.C[C@@H]1N[C@@]1(O)C#CBr: Ea = 292 ± 3 kJ/mol; ΔE = 82 ± 3 kJ/mol